Isomers, calculated energies in kcal/mol (gas phase, no zero-point energy; best shapes found; ±0.6 kcal/mol)

C#C/C(=C\C=C)[SiH](C)C  0.0
C=C=C(C#CC)[SiH](C)C  10.4
C#CC(=C=CC)[SiH](C)C  13.4
C=CC1=C([SiH](C)C)C1=C  17.1

---

C[C@H](N)C[C@@H](N)CS  0.0
C[C@H](N)CC[C@@H](N)S  0.9
C[C@H](N)CC[C@@H]([NH3+])[S-]  21.6